Lowest calculated barriers found (electronic energies, gas phase; reactants and products apart)

CN1CSN1.NC1=C=CN=C1
- CN1CSN1C1C=NC=C1N: ΔE = -80.2 ± 2.2 kcal/mol   barrier 12.6 ± 2.2 kcal/mol

C#CCCC#N.SSC1=NNC1
- C=C(CCC#N)C1(SS)CN=N1: ΔE = -38.0 ± 0.8 kcal/mol   barrier 31.4 ± 0.8 kcal/mol

CC1=NCCSC1
- C=NC(=C)C.C=S: ΔE = +48.0 ± 0.5 kcal/mol   barrier 54.7 ± 0.5 kcal/mol
- C=C1CSCCN1: ΔE = +4.6 ± 0.5 kcal/mol   barrier 64.4 ± 0.5 kcal/mol
- C=C(C)NCC=S: ΔE = +21.0 ± 0.5 kcal/mol   barrier 67.7 ± 0.5 kcal/mol
- C=C/N=C(/C)CS: ΔE = +17.1 ± 0.5 kcal/mol   barrier 76.0 ± 2.1 kcal/mol
- CC/N=C(/C)C=S: ΔE = +18.3 ± 0.5 kcal/mol   barrier 79.8 ± 2.1 kcal/mol
- CC1=NC(C)SC1: ΔE = -7.5 ± 0.5 kcal/mol   barrier 84.3 ± 0.5 kcal/mol

C=C(C)C(Br)/C=C\C
- Br.C=C/C=C/C(=C)C: ΔE = +13.2 ± 0.6 kcal/mol   barrier 33.9 ± 0.6 kcal/mol
- C#CC.CC/C=C/Br: ΔE = +38.6 ± 0.6 kcal/mol   barrier 74.6 ± 0.6 kcal/mol

BrC1=CCC=NO1
- C#N.C=CC(=O)Br: ΔE = -26.3 ± 0.5 kcal/mol   barrier 15.2 ± 0.5 kcal/mol

CC1(C)O[C@H](O)[C@]1(C)CN
- CC(C)(O)C(C)(C=O)CN: ΔE = -9.3 ± 0.7 kcal/mol   barrier 40.2 ± 0.7 kcal/mol
- C.C=C1O[C@H](O)[C@]1(C)CN: ΔE = +20.4 ± 0.7 kcal/mol   barrier 93.0 ± 2.1 kcal/mol

[OH+]=C1C[N+]2([BH2-]C3CCNC3)C[BH-]12
- O[C@H]1BCN(B[C@H]2CCNC2)C1: ΔE = -48.6 ± 0.8 kcal/mol   barrier 32.6 ± 0.8 kcal/mol

C#CC(=O)C(=C)Cl
- C#CC1=C(Cl)CO1: ΔE = +25.5 ± 0.5 kcal/mol   barrier 54.1 ± 0.5 kcal/mol
- C=C(Cl)C1=CC1=O: ΔE = +5.5 ± 0.5 kcal/mol   barrier 76.4 ± 0.6 kcal/mol
- C#CC(=O)C#C.Cl: ΔE = +34.9 ± 0.5 kcal/mol   barrier 82.2 ± 0.5 kcal/mol
- C=C1C(=O)/C1=C/Cl: ΔE = +19.5 ± 0.5 kcal/mol   barrier 85.5 ± 2.1 kcal/mol
- C#CC(=O)/C=C\Cl: ΔE = +2.4 ± 0.5 kcal/mol   barrier 107.3 ± 0.5 kcal/mol

C/C(=C(\N)C=O)C(C)C
- CC(C)[C@]1(C)C(=N)[C@H]1O: ΔE = +34.4 ± 0.6 kcal/mol   barrier 48.8 ± 0.6 kcal/mol
- CC(C)C1(C)N/C1=C\O: ΔE = +35.2 ± 0.6 kcal/mol   barrier 65.2 ± 2.1 kcal/mol
- C[C@H]1C[C@]1(C)/C(N)=C\O: ΔE = +23.6 ± 0.6 kcal/mol   barrier 67.8 ± 0.6 kcal/mol
- C/C(=C1\NC1O)C(C)C: ΔE = +33.9 ± 0.6 kcal/mol   barrier 68.1 ± 2.1 kcal/mol

CO[Si](O)(O)C(C)(C)Cl
- C=C(C)[Si](O)(O)OC.Cl: ΔE = +20.0 ± 0.6 kcal/mol   barrier 46.2 ± 0.6 kcal/mol
- C=O.CC(C)(Cl)[SiH](O)O: ΔE = +54.5 ± 0.6 kcal/mol   barrier 76.5 ± 0.7 kcal/mol
- C=C(C)Cl.CO[SiH](O)O: ΔE = +32.8 ± 0.6 kcal/mol   barrier 91.0 ± 0.6 kcal/mol
- CC(C)(Cl)O[Si](C)(O)O: ΔE = -12.7 ± 0.6 kcal/mol   barrier 105.4 ± 2.1 kcal/mol

CC(C)([NH2+][O-])C(=O)F
- C=C(C)C(=O)F.NO: ΔE = -1.1 ± 0.6 kcal/mol   barrier 23.0 ± 0.6 kcal/mol
- CC(C)(NO)C(=O)F: ΔE = -21.4 ± 0.6 kcal/mol   barrier 29.3 ± 0.6 kcal/mol
- CC1(C)NOC1(O)F: ΔE = -6.7 ± 0.6 kcal/mol   barrier 33.4 ± 0.6 kcal/mol
- CC(C)(N)C1(F)OO1: ΔE = +17.9 ± 0.6 kcal/mol   barrier 37.2 ± 0.6 kcal/mol
- CC1(C)OC1(F)ON: ΔE = +7.7 ± 0.6 kcal/mol   barrier 38.8 ± 0.6 kcal/mol

CCP1C[C@H]2N(C)N2C[C@H]1C
- C=N[C@@H]1CP(CC)[C@H](C)CN1: ΔE = -27.4 ± 0.8 kcal/mol   barrier 53.5 ± 0.8 kcal/mol